Calculated reactions, lowest barriers found (electronic energies, gas phase; relative to separate molecules; machine-learned potential, ±0.8 kcal/mol)

# CC(=C=O)C#N.c1c[nH]cn1
- C=C(C#N)C(=O)C1CN=CN1: energy change -7 kcal/mol, activation energy 37 kcal/mol  (addition)
- CC(C#N)C(=O)c1c[nH]cn1: energy change -34 kcal/mol, activation energy 44 kcal/mol  (addition)
- CC(=C=N)C(=O)c1c[nH]cn1: energy change -14 kcal/mol, activation energy 45 kcal/mol  (addition)
- CC1=C=N[C@H]2N=CN[C@@H]2C1=O: energy change 34 kcal/mol, activation energy 47 kcal/mol  ([4+2] cycloaddition)
- CC1=C=N[C@H]2NC=N[C@@H]2C1=O: energy change 35 kcal/mol, activation energy 48 kcal/mol  ([4+2] cycloaddition)
- CC1(C#N)C=NC=CNC1=O: energy change -19 kcal/mol, activation energy 52 kcal/mol

* * *

# C#CC(C)=C=O.c1c[nH]cn1
- CC1=C=C[C@H]2NC=N[C@H]2C1=O: energy change -4 kcal/mol, activation energy 35 kcal/mol  ([4+2] cycloaddition)
- C=C=C(C)C(=O)C1N=CC=N1: energy change -14 kcal/mol, activation energy 39 kcal/mol  (addition)
- C=C(C(C)=C=O)C1C=NC=N1: energy change -23 kcal/mol, activation energy 43 kcal/mol  (addition)
- C#C[C@H](C)C(=O)[C@@H]1C=NC=N1: energy change -10 kcal/mol, activation energy 45 kcal/mol  (addition)
- C=C=C(C)C(=O)c1c[nH]cn1: energy change -35 kcal/mol, activation energy 46 kcal/mol  (addition)
- CC(=C=O)C#CC1C=NCN1: energy change 4 kcal/mol, activation energy 54 kcal/mol  (addition)

* * *

# C#CCC=C=O.c1c[nH]cn1
- C#CC[C@H]1C(=O)[C@@H]2C=N[C@H]1N2: energy change -10 kcal/mol, activation energy 35 kcal/mol  ([4+2] cycloaddition)
- O=C=CC=C=CC1CNC=N1: energy change -7 kcal/mol, activation energy 43 kcal/mol  (addition)
- C#CCCC(=O)C1C=NC=N1: energy change -14 kcal/mol, activation energy 43 kcal/mol  (addition)
- C#C/C=C/C(=O)C1CNC=N1: energy change -12 kcal/mol, activation energy 47 kcal/mol  (addition)
- C=C(CC=C=O)C1C=NC=N1: energy change -22 kcal/mol, activation energy 49 kcal/mol  (addition)
- O=C=CC/C=C/C1C=NC=N1: energy change -21 kcal/mol, activation energy 53 kcal/mol  (addition)
- O=C=CCC#CC1C=NCN1: energy change 6 kcal/mol, activation energy 56 kcal/mol  (addition)
- C=C(CC=C=O)n1ccnc1: energy change -36 kcal/mol, activation energy 60 kcal/mol  (addition)